Computed reactions and their energies (gas phase, electronic energies; reactants and products apart; closed-shell steps only; ±0.6 kcal/mol)

CC(=O)O/[CH:1]=[CH:2]/[N+](=O)[O-].O[N+](=[O:3])[O-:4]>>CC(=O)O[C@@H:1]1[C@@H:2]([N+](=O)[O-])[O:4]N(O)[O:3]1
formed C1–O3, C2–O4
ΔE = -11 kcal/mol

* * *

C[O:1][C:2]1([OH:3])CSNN1>>C1SNN[C:2]1=[O:3].C[OH:1]
broken O1–C2, O3–H4; formed O1–H4
ΔE = 6 kcal/mol

CO[C:1]1([OH:2])CSN[NH:3]1>>CO[C:1](CSN[NH2:3])=[O:2]
broken C1–N3, O2–H4; formed N3–H4
ΔE = -6 kcal/mol

CO[C:1]1([OH:2])CSN[NH:3]1>>CO[C:1]1=[N:3]NSC1.[OH2:2]
broken C1–O2, N3–H4; formed O2–H4
ΔE = 9 kcal/mol

C[O:1][C:2]1(O)CSN[NH:3]1>>C[OH:1].O[C:2]1=[N:3]NSC1
broken O1–C2, N3–H4; formed O1–H4
ΔE = 14 kcal/mol

* * *

CO[C:1]1=C2[C@@H](C)C[C@:3](C)(C1)[O:2]2>>CO[C@:1]12C[C@@:3]1(C)C[C@H](C)C2=[O:2]
broken O2–C3; formed C1–C3
ΔE = -43 kcal/mol

C[C@H]1C[C@]2(C)CC([O:2][CH3:1])=[C:3]1O2>>C[C@H]1C[C@]2(C)CC(=[O:2])[C@@:3]1([CH3:1])O2
broken C1–O2; formed C1–C3
ΔE = -71 kcal/mol

* * *

CO[C:1]12[CH-][S+:2]1[O:3]2>>CO[C:1](C=[S:2])=[O:3]
broken C1–S2, S2–O3
ΔE = -42 kcal/mol